Isomers by computed energy, kcal/mol (gas phase, electronic energies; best shapes found)

| isomer | energy |
|---|---|
| CC(N)[SiH2]C(=O)Br | 0.0 |
| C[C@H]1N[C@@](O)(Br)[SiH2]1 | 17.4 ± 0.5 |
| CC(N)/[SiH]=C(/O)Br | 40.7 ± 0.5 |

---

| isomer | energy |
|---|---|
| C=C(C)C(=O)Br | 0.0 |
| C=C(Br)C(C)=O | 8.1 ± 0.4 |
| CC1(Br)CC1=O | 32.7 ± 0.4 |

---

| isomer | energy |
|---|---|
| C/C=C1/SCN(C)/C1=C(/C)O | 0.0 |
| CC=C=C1N(C)CSC1(C)O | 13.4 ± 0.8 |
| CC=C=C(C(C)=O)N(C)CS | 17.0 ± 0.8 |
| C/C=C\C(C(C)=O)=[N+](\C)C[S-] | 27.2 ± 0.8 |

---

| isomer | energy |
|---|---|
| Clc1ccc(C2C=CC=NC2)cc1 | 0.0 |
| Clc1ccc2c(c1)C1C=CCN2C1 | 0.6 ± 0.9 |
| Clc1ccc(N2C=CC=CC2)cc1 | 2.4 ± 0.9 |

---

| isomer | energy |
|---|---|
| Fc1cocc(F)sc(F)c1 | 0.0 |
| C=C(F)SC(F)=C=C(F)C=O | 9.8 ± 0.8 |
| FC1=C=C(F)[C@H]2OC[C@@]2(F)S1 | 21.8 ± 0.8 |
| FC#C/C(F)=C\OCC(F)=S | 32.8 ± 0.8 |

---

| isomer | energy |
|---|---|
| CSN/N=C/C=P | 0.0 |
| CSN/N=C\C=P | 4.7 ± 0.5 |
| CSNN1C2C=[PH]21 | 11.9 ± 0.5 |